Calculated barriers for different R in [R]C1=CCC1 with hydrogen chloride (addition) (gas phase, electronic energies; relative to separate molecules; lowest routes found; from a machine-learned potential, ±0.6 kcal/mol)

R = 4-cyanophenyl: Cl.N#Cc1ccc(C2=CCC2)cc1 → N#Cc1ccc([C@H]2CC[C@@H]2Cl)cc1

barrier, kcal/mol
Cl.N#Cc1ccc(C2=CCC2)cc1 → N#Cc1ccc([C@H]2CC[C@@H]2Cl)cc1: 40
CN(C)C1=CCC1.Cl → CN(C)[C@H]1CC[C@@H]1Cl: 41
C1=C(C2CO2)CC1.Cl → Cl[C@H]1CC[C@@H]1[C@@H]1CO1: 39
Cl.[SiH3]C1=CCC1 → [SiH3][C@H]1CC[C@@H]1Cl: 35
Cl.NC(=O)C1=CCC1 → NC(=O)[C@H]1CC[C@@H]1Cl: 35
Cl.FC(F)(F)C1=CCC1 → FC(F)(F)[C@H]1CC[C@@H]1Cl: 41
CC(=O)CC1=CCC1.Cl → CC(=O)C[C@H]1CC[C@@H]1Cl: 38
C1=C(Cc2ccccc2)CC1.Cl → Cl[C@H]1CC[C@@H]1Cc1ccccc1: 37
COc1ccc(C2=CCC2)cc1.Cl → COc1ccc([C@H]2CC[C@@H]2Cl)cc1: 39
Cl.FC1=CCC1 → F[C@H]1CC[C@@H]1Cl: 46
CC(=O)OC1=CCC1.Cl → CC(=O)O[C@H]1CC[C@@H]1Cl: 42
CC(=O)NC1=CCC1.Cl → CC(=O)N[C@H]1CC[C@@H]1Cl: 40
COC(=O)C1=CCC1.Cl → COC(=O)[C@H]1CC[C@@H]1Cl: 39
C#CC1=CCC1.Cl → C#C[C@H]1CC[C@@H]1Cl: 41
Cl.ClCC1=CCC1 → ClC[C@H]1CC[C@@H]1Cl: 38
Cl.Fc1ccc(C2=CCC2)cc1 → Fc1ccc([C@H]2CC[C@@H]2Cl)cc1: 39
C1=C(Oc2ccccc2)CC1.Cl → Cl[C@H]1CC[C@@H]1Oc1ccccc1: 42
Cl.NC1=CCC1 → N[C@H]1CC[C@@H]1Cl: 43
CC#CC1=CCC1.Cl → CC#C[C@H]1CC[C@@H]1Cl: 41
CC(C)(C)C1=CCC1.Cl → CC(C)(C)[C@H]1CC[C@@H]1Cl: 37